Calculated reaction path (electronic energies, gas phase; ±0.03 eV)

C/C=C(\C)N(OC)C1CCO1 → C/C=C(\C)N(/C=C/CO)OC

Reactant (Å):
C -0.29 -0.60 -3.23
C 0.03 -0.27 -1.81
C -0.82 0.23 -0.90
C -2.29 0.46 -1.10
N -0.37 0.67 0.37
O -1.05 0.06 1.45
C -0.96 -1.37 1.42
C 1.02 0.86 0.60
C 1.43 1.33 2.00
C 2.35 0.11 2.01
O 1.85 -0.34 0.73
H -1.31 -0.33 -3.51
H 0.39 -0.07 -3.91
H -0.16 -1.67 -3.42
H 1.05 -0.45 -1.50
H -2.50 1.53 -1.15
H -2.66 -0.01 -2.00
H -2.85 0.07 -0.25
H -1.46 -1.77 0.54
H -1.49 -1.69 2.31
H 0.07 -1.71 1.44
H 1.38 1.47 -0.23
H 0.61 1.28 2.71
H 1.90 2.31 2.03
H 2.17 -0.62 2.79
H 3.42 0.34 1.96

Transition state (Å), 2.57 eV above it:
C -0.87 -0.95 -3.17
C -0.43 -0.68 -1.77
C -0.93 0.25 -0.95
C -2.09 1.17 -1.18
N -0.29 0.44 0.31
O -1.13 0.55 1.41
C -1.52 -0.76 1.84
C 1.01 0.46 0.53
C 1.67 0.38 1.78
C 3.19 0.56 1.62
O 3.53 -0.70 1.16
H -1.69 -0.32 -3.49
H -0.03 -0.81 -3.86
H -1.18 -1.99 -3.27
H 0.39 -1.28 -1.40
H -1.77 2.21 -1.08
H -2.51 1.02 -2.17
H -2.87 0.99 -0.44
H -2.07 -1.28 1.05
H -2.17 -0.59 2.69
H -0.65 -1.34 2.14
H 1.62 0.42 -0.37
H 2.04 -0.78 1.73
H 1.12 0.67 2.67
H 3.61 0.83 2.60
H 3.45 1.37 0.92

Product (Å), at -0.26 eV:
C -0.93 -0.60 -3.19
C -0.44 -0.34 -1.81
C -0.97 0.51 -0.91
C -2.24 1.28 -1.07
N -0.29 0.79 0.30
O -1.10 0.69 1.45
C -1.49 -0.66 1.67
C 1.04 0.52 0.50
C 1.64 0.25 1.67
C 3.12 0.08 1.77
O 3.49 -1.25 2.13
H -1.79 0.01 -3.45
H -0.15 -0.40 -3.92
H -1.21 -1.65 -3.32
H 0.46 -0.88 -1.52
H -2.02 2.35 -1.07
H -2.76 1.02 -1.98
H -2.90 1.09 -0.23
H -2.16 -1.01 0.88
H -2.02 -0.66 2.62
H -0.62 -1.32 1.73
H 1.63 0.62 -0.40
H 3.01 -1.84 1.55
H 1.06 0.16 2.58
H 3.54 0.71 2.55
H 3.58 0.36 0.82

Changing bonds at start, saddle and product (Å; atoms numbered as listed): C8-O11 1.46, 2.85, 3.43; C9-H23 1.08, 1.22, 2.51; O11-H23 2.84, 1.60, 0.96


C#CC1=C(C)C1(Br)OC → Br.C#CC1=C(OC)C1=C (loss of hydrogen bromide)

Reactant (Å):
C -3.52 1.27 0.71
C -2.40 0.93 0.41
C -1.09 0.55 0.11
C -0.17 0.19 -0.77
C 0.25 -0.07 -2.16
C 0.25 0.32 0.63
Br 1.34 1.90 1.12
O 0.53 -0.73 1.47
C 1.80 -1.31 1.24
H -4.51 1.56 0.96
H 1.06 0.62 -2.42
H 0.63 -1.08 -2.26
H -0.58 0.08 -2.84
H 1.90 -1.64 0.20
H 1.87 -2.17 1.90
H 2.60 -0.61 1.48

Transition state (Å), 1.17 eV above it:
C -3.69 1.32 0.40
C -2.61 0.78 0.26
C -1.37 0.17 0.08
C -0.28 -0.08 -0.78
C 0.47 0.23 -1.88
C -0.33 -0.53 0.55
Br 2.22 2.07 -0.09
O 0.23 -1.14 1.55
C 1.61 -1.51 1.31
H -4.63 1.80 0.53
H 1.25 1.19 -1.13
H 1.30 -0.42 -2.13
H -0.01 0.74 -2.70
H 1.66 -2.22 0.48
H 1.95 -1.98 2.22
H 2.19 -0.62 1.09

Product (Å), at +1.01 eV:
C -3.71 1.28 0.38
C -2.63 0.77 0.26
C -1.37 0.19 0.08
C -0.25 -0.07 -0.81
C 0.37 0.08 -1.99
C -0.31 -0.48 0.54
Br 2.32 2.25 0.08
O 0.25 -1.09 1.55
C 1.58 -1.55 1.28
H -4.67 1.72 0.50
H 1.47 1.52 -0.83
H 1.33 -0.39 -2.16
H -0.11 0.60 -2.80
H 1.58 -2.23 0.43
H 1.90 -2.08 2.17
H 2.23 -0.70 1.09

Bond lengths, start to saddle to product (Å; atoms in order): C5-H11 1.09, 1.44, 2.15; C6-Br7 1.98, 3.69, 3.82; Br7-H11 3.78, 1.67, 1.44